Computed reactant, transition state and product (gas phase, electronic energies; machine-learned potential, ±0.5 kcal/mol)

COC/C=C\C(=O)COC(C)=O → CO/C=C/C=C(\O)COC(C)=O ([1,5] hydrogen shift)

24
reactant, positions in Å
C 1.45 -1.00 0.69
C 0.43 -0.69 -0.12
C 0.49 0.45 -1.05
O 1.52 1.05 -1.31
C -0.78 0.93 -1.74
C 2.77 -0.30 0.82
O 3.44 -0.69 2.00
C 2.87 -0.08 3.14
O -1.91 0.17 -1.30
C -3.08 0.54 -1.86
C -4.21 -0.29 -1.34
O -3.17 1.43 -2.67
H 1.34 -1.86 1.34
H -0.47 -1.27 -0.10
H -0.65 0.84 -2.82
H -0.92 1.99 -1.51
H 2.65 0.78 0.77
H 3.42 -0.58 -0.01
H 3.42 -0.43 4.01
H 1.81 -0.35 3.26
H 2.94 1.01 3.08
H -3.96 -1.34 -1.40
H -4.37 -0.04 -0.29
H -5.11 -0.07 -1.90

24
transition state, 31.8 kcal/mol above the reactant
C 1.46 -1.25 0.67
C 0.45 -0.96 -0.24
C 0.50 0.28 -0.89
O 1.55 1.01 -0.86
C -0.70 0.93 -1.51
C 2.70 -0.57 0.70
O 3.46 -0.66 1.86
C 2.89 0.02 2.96
O -1.88 0.21 -1.15
C -3.01 0.64 -1.76
C -4.20 -0.12 -1.28
O -3.02 1.53 -2.57
H 1.22 -1.89 1.51
H -0.49 -1.49 -0.21
H -0.59 0.94 -2.60
H -0.76 1.96 -1.17
H 2.21 0.59 0.12
H 3.33 -0.62 -0.18
H 3.59 -0.10 3.79
H 1.93 -0.40 3.24
H 2.77 1.08 2.74
H -4.00 -1.19 -1.30
H -4.41 0.16 -0.25
H -5.06 0.12 -1.90

24
product, 1.5 kcal/mol relative to the reactant
C 1.20 -0.42 1.38
C 0.17 -0.14 0.37
C 0.30 0.78 -0.60
O 1.38 1.58 -0.77
C -0.73 1.11 -1.63
C 2.47 -0.69 1.06
O 3.50 -0.94 1.90
C 3.19 -0.91 3.28
O -1.86 0.27 -1.45
C -2.88 0.53 -2.30
C -4.03 -0.40 -2.04
O -2.85 1.39 -3.14
H 0.89 -0.44 2.42
H -0.77 -0.67 0.42
H -0.31 0.97 -2.63
H -1.01 2.16 -1.54
H 1.99 1.41 -0.04
H 2.80 -0.74 0.03
H 4.13 -1.10 3.80
H 2.46 -1.68 3.53
H 2.80 0.07 3.56
H -3.70 -1.43 -2.16
H -4.37 -0.28 -1.01
H -4.84 -0.18 -2.73

Bond lengths, start to saddle to product (Å; atoms in order): C6–H17 1.09, 1.38, 2.42; O4–H17 2.38, 1.25, 0.96


C=C[O-].CC(=O)/C=C/CO → C=COC(/C=C(/C)[O-])CO (addition)

21
reactant, positions in Å
C 0.17 1.60 0.58
C 0.93 0.87 -0.23
C 1.33 1.34 -1.57
O 1.21 2.49 -1.94
C 1.90 0.28 -2.48
C -0.33 1.12 1.91
O 0.25 -0.07 2.33
H -0.14 2.59 0.26
H 1.20 -0.13 0.08
H 1.18 -0.55 -2.56
H 2.12 0.70 -3.45
H 2.80 -0.14 -2.03
H -1.42 1.03 1.84
H -0.13 1.92 2.65
H -0.44 -0.80 2.18
C -1.66 -1.84 -0.37
C -1.84 -2.35 0.89
O -1.56 -1.82 2.03
H -1.95 -2.43 -1.22
H -1.23 -0.86 -0.53
H -2.30 -3.35 0.92

21
transition state, 13.2 kcal/mol above the reactant
C -0.16 0.70 0.89
C 0.87 0.24 0.08
C 1.02 0.69 -1.26
O 0.31 1.54 -1.83
C 2.14 0.06 -2.07
C -0.02 0.71 2.39
O 0.25 -0.58 2.91
H -0.73 1.53 0.48
H 1.56 -0.50 0.46
H 1.71 -0.71 -2.72
H 2.60 0.81 -2.71
H 2.90 -0.41 -1.44
H -0.94 1.11 2.83
H 0.81 1.36 2.67
H -0.41 -1.12 2.44
C -1.93 -0.77 -1.32
C -2.00 -1.15 -0.03
O -1.61 -0.51 1.05
H -2.32 -1.44 -2.07
H -1.49 0.17 -1.63
H -2.44 -2.13 0.18

21
product, 6.4 kcal/mol relative to the reactant
C -0.35 0.38 0.81
C 0.82 -0.02 0.02
C 1.05 0.51 -1.24
O 0.30 1.32 -1.87
C 2.32 0.06 -1.96
C -0.06 0.76 2.25
O 0.41 -0.35 3.01
H -0.86 1.20 0.30
H 1.54 -0.69 0.46
H 2.04 -0.44 -2.89
H 2.90 0.94 -2.24
H 2.93 -0.61 -1.36
H -0.97 1.17 2.71
H 0.72 1.52 2.27
H -0.12 -1.09 2.70
C -2.10 -0.59 -1.29
C -2.11 -1.07 -0.04
O -1.36 -0.70 1.02
H -2.80 -1.02 -1.98
H -1.41 0.18 -1.63
H -2.79 -1.86 0.25

Bond lengths, start to saddle to product (Å; atoms in order): C1–O18 4.10, 1.89, 1.49


CSCC(O)C#N → CS/C=C/C#N.O (loss of water)

14
reactant, positions in Å
C 0.74 0.42 -0.93
O 1.43 -0.60 -0.25
C 1.59 1.62 -1.08
N 2.24 2.57 -1.15
C -0.57 0.82 -0.26
S -1.83 -0.47 -0.26
C -1.26 -1.53 1.09
H 0.53 0.02 -1.92
H 1.76 -0.25 0.58
H -0.38 1.16 0.76
H -1.01 1.66 -0.80
H -1.10 -0.93 1.99
H -2.07 -2.23 1.27
H -0.36 -2.06 0.82

14
transition state, 70.2 kcal/mol above the reactant
C 0.66 0.52 -0.95
O 1.56 -0.12 0.44
C 1.48 1.63 -1.38
N 2.11 2.54 -1.72
C -0.54 0.76 -0.21
S -1.90 -0.35 -0.44
C -1.61 -1.56 0.87
H 0.72 -0.36 -1.58
H 2.28 0.45 0.73
H 0.46 0.29 0.76
H -0.80 1.80 -0.04
H -1.60 -1.07 1.85
H -2.44 -2.26 0.83
H -0.68 -2.09 0.71

14
product, -0.4 kcal/mol relative to the reactant
C 0.18 0.63 -1.78
O 1.72 0.98 1.56
C 1.32 1.45 -1.54
N 2.25 2.10 -1.30
C -0.38 -0.04 -0.76
S -1.75 -1.09 -0.93
C -1.98 -1.58 0.79
H -0.18 0.57 -2.79
H 2.42 0.74 2.17
H 2.17 1.47 0.86
H 0.04 0.05 0.24
H -2.23 -0.72 1.40
H -2.80 -2.29 0.79
H -1.08 -2.07 1.16

Changing bonds at start, saddle and product (Å; atoms numbered as listed): C1–O2 1.41, 1.78, 3.69; C5–H10 1.09, 1.47, 3.37; O2–H10 2.72, 1.21, 0.96